Calculated relative energies of isomers, kcal/mol (gas phase, electronic energies; best shapes found)

O=C1OCP1Cl < O=CPC(=O)Cl < O=C(Cl)P1CO1 < O=C=POCCl
0.0, 17.8 ± 0.4, 18.6 ± 0.4, 20.8 ± 0.4

C=C1CCC(C)(Br)C1=O < C=C1CCC(CBr)C1=O < C[C@]12CC[C@](Br)(C1)C2=O < C=C(Br)CCC(=C)C=O < C=C(Br)CCC(C)=C=O < CC1(Br)CCC2=C1OC2
0.0, 3.0 ± 0.6, 13.6 ± 0.6, 23.0 ± 0.6, 27.4 ± 0.6, 47.1 ± 0.6

C=C([O-])C(O)CO < CC(=O)C([O-])CO < CC(=O)C(O)C[O-] < C/C([O-])=C(\O)CO < CC(=O)C(O)[CH-]O
0.0, 4.6 ± 0.3, 5.3 ± 0.3, 11.3 ± 0.3, 41.3 ± 0.3

Cc1ccc(/C=C(\[O-])CO)cc1 < Cc1ccc(CC(=O)C[O-])cc1 < Cc1ccc(C/C([O-])=C\O)cc1 < C=C([O-])COc1ccc(C)cc1 < [CH2-]OC(=O)Cc1ccc(C)cc1 < Cc1ccc(COC[C-]=O)cc1
0.0, 20.7 ± 0.5, 24.5 ± 0.5, 25.6 ± 0.5, 45.2 ± 0.5, 61.4 ± 0.5